Calculated reaction energies (gas phase, no zero-point energy; reactants and products apart; closed-shell steps only)

C=C[C@H](F)[C@H](C)C(=C)C
* C/C=C(/C)CC/C=C/F, ΔE +4 ± 3 kJ/mol
* C=C1C[C@@H](C)[C@H](F)[C@@H]1C, ΔE -79 ± 3 kJ/mol
* C=C=CC(C)C(=C)C.F, ΔE +99 ± 3 kJ/mol
* C[C@H]1[C@@H](F)C=CC1(C)C, ΔE -83 ± 3 kJ/mol

FCC(F)COc1ccccc1
* C=C(F)CF.O=C1C=CC=CC1, ΔE +138 ± 4 kJ/mol
* F.FC/C=C/Oc1ccccc1, ΔE +48 ± 4 kJ/mol
* F.F/C=C/COc1ccccc1, ΔE +56 ± 4 kJ/mol
* O=CC(F)CF.c1ccccc1, ΔE +44 ± 4 kJ/mol

C=C1C(C)=C2[SiH2]C12
* C=C=C(C)C1=C[SiH2]1, ΔE -73 ± 2 kJ/mol
* CC1=C2[C@H]3[SiH2]C[C@]123, ΔE +27 ± 2 kJ/mol

C/N=C1\NS1.O=CC1=C(Cl)C1
* CN(C1=NS1)[C@]1(Cl)C[C@H]1C=O, ΔE -224 ± 3 kJ/mol
* C=N[C@]1([C@]2(Cl)C[C@H]2C=O)NS1, ΔE -244 ± 3 kJ/mol
* CN(C1=NS1)[C@]1(C=O)C[C@H]1Cl, ΔE -219 ± 3 kJ/mol

C#C/C=N/OC(=O)CCC(=O)O
* C#CC#N.O=C(O)CCC(=O)O, ΔE -137 ± 4 kJ/mol
* C#C/C=N/OC1(O)CCC(=O)O1, ΔE +17 ± 4 kJ/mol
* C#C/C=N/OC1(O)CC=C(O)O1, ΔE +118 ± 4 kJ/mol
* C#C/C=N/O/C(O)=C\CC(=O)O, ΔE +94 ± 4 kJ/mol
* C#CCN=O.O=C=CCC(=O)O, ΔE +219 ± 4 kJ/mol

C=C=CCC(F)C(=O)Cl
* C=CC(=C)O/C(Cl)=C/F, ΔE +61 ± 3 kJ/mol
* C=C=CCC(F)=C=O.Cl, ΔE +166 ± 3 kJ/mol
* C=C1C=C[C@H](F)[C@@]1(O)Cl, ΔE -75 ± 3 kJ/mol
* C=C=CC/C(F)=C(\O)Cl, ΔE +80 ± 3 kJ/mol
* O[C@]1(Cl)CC#CC[C@@H]1F, ΔE +138 ± 3 kJ/mol

N#CON(CN)C([SiH3])ON
* NCN([SiH3])C(N=C=O)ON, ΔE -321 ± 3 kJ/mol
* N/C=N/C([SiH3])ON.N=C=O, ΔE -231 ± 3 kJ/mol
* N=C=O.NC/N=C(\[SiH3])ON, ΔE -231 ± 3 kJ/mol
* N#COC(ON)N([SiH3])CN, ΔE -240 ± 3 kJ/mol
* N=C1NCN(C([SiH3])ON)O1, ΔE -93 ± 3 kJ/mol

C=NCC(F)(ON)C(=C)C[SiH3]
* C=NC/C(F)=C(\C)C[SiH3].N=O, ΔE +131 ± 9 kJ/mol
* C=C(N)C[SiH3].C=NCC(=O)F, ΔE -149 ± 3 kJ/mol